Calculated reaction energies (gas phase, electronic energies; products apart; closed-shell steps only; ±0.5 kcal/mol)

**C/C=C(\C)[Si](C)(C)SCC**
* C/C=C(\C)[SiH](C)C.CC=S, reaction energy 47.7 kcal/mol
* C[C@@H]1[C@@H](C)S[Si](C)(C)[C@H]1C, reaction energy -17.5 kcal/mol
* CC[C@@]1(C)[C@@H](C)S[Si]1(C)C, reaction energy -4.2 kcal/mol
* CCC1(C)CCS[Si]1(C)C, reaction energy -14.8 kcal/mol
* C.C=C/C(C)=[Si](/C)SCC, reaction energy 49.6 kcal/mol  (loss of methane)

**CNC(F)=C(C)C**
* CN=C=C(C)C.F, reaction energy 18.3 kcal/mol  (loss of hydrogen fluoride)
* C=C(C)/C(F)=N/C.[H][H], reaction energy 22.7 kcal/mol  (loss of hydrogen)
* C/N=C(\F)C(C)C, reaction energy -10.8 kcal/mol  ([1,3] hydrogen shift)

**CNC(=O)COO**
* CNC1(O)COO1, reaction energy 24.2 kcal/mol
* CNC(=O)C=O.O, reaction energy -54.0 kcal/mol  (loss of water)
* C/N=C(\O)C=O.O, reaction energy -43.1 kcal/mol  (loss of water)
* COC(=N)COO, reaction energy 19.1 kcal/mol  ([1,3] shift of a group)